Substituent effects on [R]C1C=COC1, calculated (electronic energies, gas phase; closed-shell steps only; lowest routes found; machine-learned potential)

R = dimethylamino: CN(C)C1C=COC1 → C=C(CC=O)N(C)C

barrier, kJ/mol
COC(=O)C1C=COC1 → C=C(CC=O)C(=O)OC: 280 ± 8
CS(=O)(=O)C1C=COC1 → C=C(CC=O)S(C)(=O)=O: 332 ± 3
CN(C)C1C=COC1 → C=C(CC=O)N(C)C: 284 ± 9
NC(=O)C1C=COC1 → C=C(CC=O)C(N)=O: 279 ± 2
CC(=O)C1C=COC1 → C=C(CC=O)C(C)=O: 281 ± 1